Calculated reactions, lowest barriers found (gas phase, no zero-point energy; reactants and products apart; from a machine-learned potential)

Start: C#CC(F)N=C.CC1[BH-]2C=[N+]21
→ C=NC(F)C(=C)C1[BH-]2C(C)=[N+]21: activation energy 75 ± 3 kJ/mol   reaction energy -203 ± 3 kJ/mol  (addition)
→ C#C/C(F)=N/C[BH-]1C=[NH+]C1C: activation energy 91 ± 3 kJ/mol   reaction energy -140 ± 3 kJ/mol
→ C#CC(F)NCC1[BH-]2C(C)=[N+]21: activation energy 99 ± 3 kJ/mol   reaction energy -125 ± 3 kJ/mol  (addition)
→ C#C/C(F)=N/CN1CBC1C: activation energy 101 ± 3 kJ/mol   reaction energy -94 ± 3 kJ/mol

---

Start: C=C(N)C(C)(O)CF
→ C[C@@]1(N)O[C@@]1(C)CF: activation energy 207 ± 2 kJ/mol   reaction energy 33 ± 2 kJ/mol
→ C=C(N)C(C)(F)CO: activation energy 265 ± 2 kJ/mol   reaction energy -12 ± 2 kJ/mol
→ CC(=N)C(C)(O)CF: activation energy 269 ± 2 kJ/mol   reaction energy -33 ± 2 kJ/mol  ([1,3] hydrogen shift)
→ C=C(CF)C(C)=N.O: activation energy 289 ± 2 kJ/mol   reaction energy 45 ± 2 kJ/mol  (loss of water)
→ C=C(N)C(=C)CF.O: activation energy 306 ± 2 kJ/mol   reaction energy 57 ± 2 kJ/mol  (loss of water)
→ C=C(N)CC(C)(O)F: activation energy 323 ± 2 kJ/mol   reaction energy -61 ± 2 kJ/mol
→ C=C(N)C(O)(F)CC: activation energy 348 ± 2 kJ/mol   reaction energy -46 ± 2 kJ/mol
→ C=C=N.CC(O)CF: activation energy 482 ± 2 kJ/mol   reaction energy 122 ± 2 kJ/mol

---

Start: O=C=CN1CO1
→ O=C1C=NCO1: activation energy 46 ± 9 kJ/mol   reaction energy -350 ± 2 kJ/mol  ([1,3] shift of a group)
→ O=C/C=N\C=O: activation energy 46 ± 2 kJ/mol   reaction energy -249 ± 2 kJ/mol
→ C#N.C=O.[C-]#[O+]: activation energy 79 ± 2 kJ/mol   reaction energy -197 ± 2 kJ/mol